Isomers by computed energy, eV (gas phase, electronic energies; best shapes found; from a machine-learned potential)

C=C(N)[C@@]1(O)SCC(=N)[C@@H]1O  0.00
N=C1CN[C@@H](CS)[C@@H](O)C1=O  0.16 ± 0.03
CC(=N)C(=O)C(O)C(=N)CS  0.19 ± 0.03
C=C(N)C(=O)C(O)C(=N)CS  0.25 ± 0.03
CC(=[NH2+])/C([O-])=C(/O)C(=N)CS  0.30 ± 0.03

N=CC=C1CCC1  0.00
C/N=C/C1=CCC1  0.30 ± 0.02
C=CC(=C)C1CN1  0.51 ± 0.02
C1=C(C2CN2)CC1  0.90 ± 0.02

CCC=C=C(Cl)C=N  0.00
CC/C=C1/NC=C1Cl  0.32 ± 0.02
ClC1=CNC12CCC2  0.47 ± 0.02
ClC1=C(C2CC2)NC1  0.52 ± 0.02
CCCC1=NC=C1Cl  1.24 ± 0.02

C/C=C1\CN=C1CC  0.00
CC=C=NC/C=C\C  0.41 ± 0.02
C=NC(=C=CC)CC  0.57 ± 0.02
CCC1=CN=C1CC  1.42 ± 0.02

O=CC1C=CCC1=O  0.00
O=C/C=C\C=C\C=O  0.65 ± 0.01
O=CC1C=CC=CO1  0.74 ± 0.01
O=C=C/C=C\CC=O  0.79 ± 0.01

C[C@H]1[C@@H](F)[C@@H]1C#N  0.00
C=CC(F)C=C=N  0.80 ± 0.02
CCC(F)=C=C=N  1.11 ± 0.02
CC(F)C=C=C=N  1.24 ± 0.02
C=CC(F)C#CN  1.39 ± 0.02
C[C@@H]1C(=C=N)[C@@H]1F  1.52 ± 0.02

CC(=O)OCC(C)C  0.00
C[C@H]1CO[C@@H](C)OC1  0.76 ± 0.01
C=C(C)COC(C)O  1.20 ± 0.01
C=COCC(C)CO  1.56 ± 0.01

SC1CC=COC1  0.00
C=C1CC(S)CO1  0.08 ± 0.02
C#CCC(S)CO  1.17 ± 0.02

CC1=CC(=S)CC1  0.00
CC1=CCCC1=S  0.01 ± 0.02
C[C@@]12CC[C@@H]1C2=S  1.99 ± 0.02

O=C1NC=CCC1=S  0.00
CC1C=NC(=O)C1=S  0.37 ± 0.02
O=C1N=CCCC1=S  0.48 ± 0.02
C=C(S)/C=C\N=C=O  0.50 ± 0.02
O=C1N=C[C@@H]2C[C@]12S  0.68 ± 0.02
[O-]C1=NC=CCC1=[SH+]  1.83 ± 0.09